Calculated reactions, lowest barriers found (gas phase, no zero-point energy; reactants and products apart; closed-shell steps only; machine-learned potential)

reactant: CC1(N(S)S)CC1=N
product: C/C(CC#N)=N\S.S
barrier: 177 ± 2 kJ/mol
reaction energy: -170 ± 2 kJ/mol

reactant: CC1(N(S)S)CC1=N
product: CC1(N([S-])[SH2+])CC1=N
barrier: 197 ± 2 kJ/mol
reaction energy: 185 ± 2 kJ/mol

reactant: NS/C(=C(/N)Br)C1CS1
product: N=C(Br)/C(=C\CS)SN
barrier: 81 ± 3 kJ/mol
reaction energy: -7 ± 3 kJ/mol

reactant: NS/C(=C(/N)Br)C1CS1
product: NSC1=CCSC1(N)Br
barrier: 195 ± 3 kJ/mol
reaction energy: -57 ± 3 kJ/mol

reactant: NS/C(=C(/N)Br)C1CS1
product: CS/C=C(\SN)C(=N)Br
barrier: 247 ± 3 kJ/mol
reaction energy: -12 ± 3 kJ/mol

reactant: C=COCON.CSC(=O)CO
product: CSC(=O)COC(C)OCON
barrier: 198 ± 4 kJ/mol
reaction energy: -81 ± 4 kJ/mol

reactant: C=COCON.CSC(=O)CO
product: C=COCONC(=O)SC.CO
barrier: 332 ± 4 kJ/mol
reaction energy: 1 ± 4 kJ/mol

reactant: FC1=NSS[C@@H]2C[C@@H]12
product: F/C(=C\CC=S)N=S
barrier: 107 ± 9 kJ/mol
reaction energy: 36 ± 9 kJ/mol

reactant: FC1=NSS[C@@H]2C[C@@H]12
product: FC(=[N+]=S)[C@@H]1C[C@H]1[S-]
barrier: 110 ± 9 kJ/mol
reaction energy: 93 ± 9 kJ/mol

reactant: FC1=NSS[C@@H]2C[C@@H]12
product: C=C/C=C(/F)N=S=S
barrier: 115 ± 9 kJ/mol
reaction energy: -57 ± 2 kJ/mol

reactant: C[SiH2]C1OC1=O
product: C[SiH2]C=O.[C-]#[O+]
barrier: 126 ± 2 kJ/mol
reaction energy: -19 ± 2 kJ/mol

reactant: CC/C(Br)=C(\O)N(C)O
product: CCC(Br)C(=O)N(C)O
barrier: 176 ± 3 kJ/mol
reaction energy: -98 ± 3 kJ/mol

reactant: CC/C(Br)=C(\O)N(C)O
product: C.C=C(Br)C(=O)N(C)O
barrier: 264 ± 3 kJ/mol
reaction energy: 7 ± 3 kJ/mol

reactant: CC/C(Br)=C(\O)N(C)O
product: Br.CC=C=C(O)N(C)O
barrier: 318 ± 3 kJ/mol
reaction energy: 143 ± 3 kJ/mol